Computed barriers for different R in [R]CC=O with nitrone (addition) (gas phase, no zero-point energy; relative to separate molecules; lowest routes found; machine-learned potential, ±0.7 kcal/mol)

R = oxiranyl: C=[N+](C)[O-].O=CCC1CO1 → CN(O)CC(=O)CC1CO1

| R | barrier (kcal/mol) | reaction energy (kcal/mol) |
|---|---|---|
| acetamido | 33 | -25 |
| H | 34 | -26 |
| dihydroxyboryl | 41 | -24 |
| amino | 34 | -25 |
| acetoxy | 33 | -24 |
| oxiranyl | 32 | -26 |